Easiest reactions found, calculated (electronic energies, gas phase; reactants and products apart; closed-shell steps only; machine-learned potential)

{
 "reactant": "CP1C=NN1.N/C(F)=C\\N=O",
 "reactions_ev": [
  {
   "product": "CP1NN2[C@H]1ON=C[C@@]2(N)F",
   "barrier": 0.72,
   "reaction_energy": -1.1,
   "error": 0.03,
   "type": "[4+2] cycloaddition"
  },
  {
   "product": "NC(F)(/C=N\\O)CP1C=NN1",
   "barrier": 1.8,
   "reaction_energy": -1.13,
   "error": 0.03,
   "type": "addition"
  }
 ]
}
{
 "reactant": "CC[C@@H]1C=C[C@H](C(F)F)C=C1",
 "reactions_ev": [
  {
   "product": "C=C.FC(F)C1C=CC=CC1",
   "barrier": 2.62,
   "reaction_energy": 1.16,
   "error": 0.03,
   "type": "loss of ethylene"
  },
  {
   "product": "CC[C@H]1[C@H]2C=C(C(F)F)C[C@H]21",
   "barrier": 2.89,
   "reaction_energy": 0.51,
   "error": 0.03
  },
  {
   "product": "C=C[C@H]1C=C[C@@H](C(F)F)CC1",
   "barrier": 3.41,
   "reaction_energy": 0.14,
   "error": 0.04
  },
  {
   "product": "FC(F)[C@H]1C=C[C@H]2CC[C@@H]1C2",
   "barrier": 4.72,
   "reaction_energy": -0.46,
   "error": 0.03
  }
 ]
}
{
 "reactant": "CO[C@@H]1C=C[C@H](C2CC2)C=C1",
 "reactions_ev": [
  {
   "product": "C1=CCC(C2CC2)C=C1.C=O",
   "barrier": 1.99,
   "reaction_energy": 0.42,
   "error": 0.02,
   "type": "loss of formaldehyde"
  }
 ]
}
{
 "reactant": "CCC(=O)ONSC",
 "reactions_ev": [
  {
   "product": "CCC(=O)SC.N=O",
   "barrier": 2.6,
   "reaction_energy": 1.2,
   "error": 0.02
  },
  {
   "product": "C/C=C(/O)ONSC",
   "barrier": 3.35,
   "reaction_energy": 1.19,
   "error": 0.02,
   "type": "[1,3] hydrogen shift"
  },
  {
   "product": "CC=C=O.CSNO",
   "barrier": 3.42,
   "reaction_energy": 1.77,
   "error": 0.02
  },
  {
   "product": "C/C=C(\\O)ONSC",
   "barrier": 3.46,
   "reaction_energy": 1.1,
   "error": 0.02,
   "type": "[1,3] hydrogen shift"
  }
 ]
}
{
 "reactant": "O/C(=C/S)C1CO1",
 "reactions_ev": [
  {
   "product": "OC/C=C(/O)C=S",
   "barrier": 1.29,
   "reaction_energy": -0.67,
   "error": 0.02
  }
 ]
}
{
 "reactant": "OC[C@@H]1C=C[C@H](c2ccc(Cl)cc2)C=C1",
 "reactions_ev": [
  {
   "product": "C=O.Clc1ccc(C2C=CCC=C2)cc1",
   "barrier": 3.97,
   "reaction_energy": 0.9,
   "error": 0.05,
   "type": "loss of formaldehyde"
  }
 ]
}
{
 "reactant": "C#CNC=O.CSC1PS1",
 "reactions_ev": [
  {
   "product": "C#CNP1SC1SC.C=O",
   "barrier": 2.62,
   "reaction_energy": 0.13,
   "error": 0.03
  }
 ]
}
{
 "reactant": "C[C@H]1CCO[C@@](C)(Br)C1",
 "reactions_ev": [
  {
   "product": "Br.CC1=CC(C)CCO1",
   "barrier": 1.08,
   "reaction_energy": 0.78,
   "error": 0.03,
   "type": "loss of hydrogen bromide"
  },
  {
   "product": "Br.C=C1CC(C)CCO1",
   "barrier": 1.22,
   "reaction_energy": 0.98,
   "error": 0.03,
   "type": "loss of hydrogen bromide"
  },
  {
   "product": "C[C@H]1CCO[C@@H](CBr)C1",
   "barrier": 2.56,
   "reaction_energy": 0.14,
   "error": 0.03
  },
  {
   "product": "C=C[C@H](C)C[C@@](C)(O)Br",
   "barrier": 3.49,
   "reaction_energy": 0.6,
   "error": 0.03
  },
  {
   "product": "C[C@@H]1C[C@@H](C)[C@@H](Br)CO1",
   "barrier": 3.5,
   "reaction_energy": 0.1,
   "error": 0.03
  },
  {
   "product": "C/C(Br)=C\\C(C)CCO",
   "barrier": 3.76,
   "reaction_energy": 0.77,
   "error": 0.03
  },
  {
   "product": "C[C@@H](CC=O)C[C@H](C)Br",
   "barrier": 3.91,
   "reaction_energy": 0.24,
   "error": 0.09
  },
  {
   "product": "C=C(Br)OCCC(C)C",
   "barrier": 5.25,
   "reaction_energy": 1.1,
   "error": 0.03
  }
 ]
}